Isomers, calculated energies in kcal/mol (gas phase, electronic energies; best shapes found; machine-learned potential, ±0.7 kcal/mol)

B[C@@H]1C[C@H](C)SCCC1=C < BC(=C)C(=C)CCSCC < CCSCC/C(C)=C1/BC1
0.0, 13.9, 29.0